Isomers, calculated energies in kcal/mol (gas phase, electronic energies; best shapes found; from a machine-learned potential, ±0.7 kcal/mol)

O=C(O)NOCBr < OC(O)=NOCBr < OC1(Br)NOCO1
0.0, 8.6, 19.8

---

C#CC(=S)COC(F)(F)F < C#C/C(S)=C\OC(F)(F)F < C#CC1(OC(F)(F)F)CS1 < FC(F)(F)OCC1=CC1=S < C=C=C1SC1OC(F)(F)F
0.0, 0.4, 3.8, 4.7, 6.3

---

CC(=S)c1ccc(N)cc1 < CC(=S)C1=CCC(=N)C=C1 < CC(=S)C1C=CC(=N)C=C1
0.0, 28.2, 32.4

---

CB1C=COC(C(O)F)=N1 < C#CO/C(=N\BC)C(O)F < CB1C[C]OC(C(O)F)=N1
0.0, 62.4, 65.6